Calculated relative energies of isomers, kcal/mol (gas phase, electronic energies; best shapes found; from a machine-learned potential, ±0.9 kcal/mol)

COc1ccc(C/N=C/CN)cc1 < COc1ccc([C@@H]2N[C@@H]2CN)cc1 < COC1=CC=C2[C@H](C1)[C@H](N)[C@H]1N[C@@H]21
0, 8, 22